Calculated reaction energies (electronic energies, gas phase; reactants and products apart; closed-shell steps only; from a machine-learned potential, ±0.5 kcal/mol)

reactant: CC1CCC(=S)C1
product: CC1C=C(S)CC1
reaction energy: 2.9 kcal/mol

reactant: CC1CCC(=S)C1
product: CC1CC=C(S)C1
reaction energy: 3.1 kcal/mol

reactant: CC1CCC(=S)C1
product: C=CCCC(=C)S
reaction energy: 23.3 kcal/mol

reactant: CC1CCC(=S)C1
product: S[C@]12CC[C@H](C1)C2
reaction energy: 14.6 kcal/mol

---

reactant: C=[B-]1C[O+]=C1C.S=C1CSC1S
product: C[C@@]12OCB1CCC(=S)[C@@H](S)S2
reaction energy: -49.2 kcal/mol

---

reactant: CCC(C)C[SiH2]S
product: CCC(C)C.[SiH2]=S
reaction energy: 26.2 kcal/mol

reactant: CCC(C)C[SiH2]S
product: CCC(C)C=[SiH2].S
reaction energy: 64.6 kcal/mol

reactant: CCC(C)C[SiH2]S
product: C.CC/C=C/[SiH2]S
reaction energy: 18.5 kcal/mol

reactant: CCC(C)C[SiH2]S
product: CC(C)C(C)[SiH2]S
reaction energy: 1.4 kcal/mol